Isomers by computed energy, kcal/mol (electronic energies, gas phase; best shapes found; from a machine-learned potential, ±0.5 kcal/mol)

| isomer | energy |
|---|---|
| C=C1SNCC1F | 0.0 |
| CC(=S)C(F)C=N | 0.5 |
| FCC1=CCNS1 | 3.3 |
| C=NS/C(C)=C\F | 15.1 |
| C[C@@]12SN1C[C@H]2F | 22.9 |

| isomer | energy |
|---|---|
| C[C@@H]1NC(=S)[C@H]1C | 0.0 |
| C/C=C(\C)C(=N)S | 5.2 |
| C/C=C(/C)C(=N)S | 6.1 |
| CC1=C(S)NC1C | 22.5 |
| CC1=C([S-])[NH2+]C1C | 29.5 |
| C[C-]1[NH+]=C(S)C1C | 54.0 |